Easiest reactions found, calculated (gas phase, no zero-point energy; reactants and products apart; closed-shell steps only)

reaction, barrier, reaction energy (kcal/mol)
CC(=O)[C@@H](C)[C@@H](N)CO -> C/C(O)=C(\C)C(N)CO | 51.4 ± 0.6 | 10.2 ± 0.6
CC(=O)[C@@H](C)[C@@H](N)CO -> C=C(O)[C@@H](C)[C@@H](N)CO | 71.0 ± 0.6 | 11.5 ± 0.6
CC(=O)[C@@H](C)[C@@H](N)CO -> CC(=O)[C@@H](C)[C@@H]([NH3+])[CH-]O | 79.0 ± 0.6 | 65.7 ± 0.6
CC(=O)[C@@H](C)[C@@H](N)CO -> CCC(N)COC(C)=O | 83.7 ± 0.6 | -8.7 ± 0.6
CC(=O)[C@@H](C)[C@@H](N)CO -> C=O.CC(=O)C(C)CN | 105.1 ± 0.7 | 22.5 ± 0.6
CCSC(C=N)CC -> CCS/C(=C/N)CC | 67.0 ± 0.6 | -0.5 ± 0.6
CCSC(C=N)CC -> C=C.CCC(S)C=N | 75.3 ± 0.6 | 25.9 ± 0.6
CCSC(C=N)CC -> C/C=C/SCC.C=N | 79.7 ± 0.6 | 28.1 ± 0.6
CCSC(C=N)CC -> CC[C@@H]1SCC[C@H]1N | 88.3 ± 0.6 | -14.2 ± 0.6
O[C@@H]1C[SiH2][C@H](SBr)C1 -> OC(CC=S)C[SiH2]Br | 37.9 ± 0.6 | -11.4 ± 0.6
O[C@@H]1C[SiH2][C@H](SBr)C1 -> Br.OC1C[SiH2]C(=S)C1 | 55.5 ± 2.1 | 19.9 ± 0.6
O[C@@H]1C[SiH2][C@H](SBr)C1 -> BrSC1CC=C[SiH2]1.O | 65.1 ± 0.6 | 13.4 ± 0.6
O[C@@H]1C[SiH2][C@H](SBr)C1 -> BrSC1C=CC[SiH2]1.O | 71.4 ± 0.6 | 11.0 ± 0.6
O[C@@H]1C[SiH2][C@H](SBr)C1 -> C[SiH2]C(CC=O)SBr | 82.8 ± 0.6 | 2.6 ± 0.6
C#C/C=C(\N)F.OC=C=NCO -> C=C=CC(=N)F.OC=C=NCO | 22.6 ± 0.8 | -5.9 ± 0.8
N/C(=C/O)CO -> C=C(N)C=O.O | 32.6 ± 0.4 | -5.4 ± 0.4
N/C(=C/O)CO -> NC1(CO)CO1 | 52.2 ± 0.4 | 6.6 ± 0.4
N/C(=C/O)CO -> N/C(C=O)=C/O.[H][H] | 58.1 ± 0.4 | 21.3 ± 0.4
N/C(=C/O)CO -> C=O.N/C=C/O | 101.6 ± 0.4 | 22.9 ± 0.4
C=NC1(N)C=CC1 -> C=C/C=C(/N)N=C | 27.5 ± 0.5 | -16.0 ± 0.5
C=NC1(N)C=CC1 -> C=C/C=C(\N)N=C | 32.9 ± 0.5 | -17.1 ± 0.5
C=NC1(N)C=CC1 -> C=N.N=C1C=CC1 | 59.2 ± 0.5 | 15.2 ± 0.5
C=NC1(N)C=CC1 -> C=N[C@@]12CC[C@@H]1N2 | 81.2 ± 0.6 | 7.3 ± 0.5
COC1(C)SS1.N#CC1C=C1S -> COC(C)=S.N#C/C=C(\S)C=S | 24.8 ± 2.2 | -41.0 ± 0.8
C=C(PC)C(CC)CC -> CCC(CC)/C(C)=P\C | 55.9 ± 0.6 | -3.7 ± 0.6
C=C(PC)C(CC)CC -> C=C.CC/C=C(\C)PC | 57.3 ± 0.6 | 23.6 ± 0.6
C=C(PC)C(CC)CC -> C=C=PC.CCCCC | 91.3 ± 0.7 | 30.1 ± 0.6
C=C(PC)C(CC)CC -> CC[C@@H]1CCC[C@@H]1PC | 103.1 ± 0.6 | -14.2 ± 0.6